Calculated start, saddle point and product (gas phase, electronic energies; ±0.5 kcal/mol)

N[C@@H](Cl)[C@H](S)NO → Cl.N=CC(S)NO (loss of hydrogen chloride)

14
reactant, positions in Å
N -0.99 -1.20 -1.37
C -0.58 0.01 -0.78
Cl -1.97 1.04 -0.12
C 0.40 -0.23 0.37
S -0.44 -1.12 1.72
N 0.99 0.97 0.93
O 1.52 1.73 -0.17
H -1.45 -1.80 -0.71
H -1.58 -1.05 -2.17
H -0.12 0.66 -1.51
H 1.19 -0.86 -0.03
H 0.66 -1.76 2.13
H 0.24 1.54 1.29
H 2.44 1.85 0.08

14
transition state, 27.9 kcal/mol above the reactant
N -1.24 -0.87 -1.18
C -0.12 -0.30 -0.98
Cl -2.28 1.04 0.71
C 0.60 -0.34 0.34
S -0.29 -1.26 1.62
N 0.86 1.02 0.80
O 1.51 1.69 -0.31
H -1.75 -1.22 -0.37
H -1.76 -0.71 -2.03
H 0.33 0.26 -1.78
H 1.56 -0.82 0.16
H 0.67 -2.20 1.72
H -0.07 1.46 0.87
H 2.28 2.07 0.11

14
product, +12.8 kcal/mol relative to the reactant
N -1.09 -0.13 -1.27
C 0.03 -0.71 -1.15
Cl -2.79 1.53 0.75
C 0.84 -0.59 0.11
S 0.41 -2.05 1.10
N 0.63 0.60 0.91
O 0.90 1.71 0.04
H -2.09 0.88 -0.15
H -1.52 -0.32 -2.17
H 0.45 -1.35 -1.93
H 1.90 -0.65 -0.15
H 1.48 -2.00 1.89
H -0.36 0.67 1.13
H 1.52 2.23 0.56

Changing bonds at start, saddle and product (Å; atoms numbered as listed): N1-H8 1.01, 1.02, 1.81; C2-Cl3 1.85, 3.05, 4.07; Cl3-H8 2.95, 2.56, 1.31